Calculated barriers (gas phase, electronic energies; relative to separate molecules; closed-shell steps only)

From CC1SC/C1=C/N
→ C=C(C=N)C(C)S: barrier 36.8 ± 2.1 kcal/mol
→ C/C=C(\C=[NH2+])C[S-]: barrier 38.0 ± 2.1 kcal/mol
→ C/C=C1\CSC1N: barrier 38.4 ± 2.1 kcal/mol
→ C[C@H]1SC[C@@H]1C=N: barrier 68.0 ± 0.5 kcal/mol
→ C.N=CC1=CSC1: barrier 69.1 ± 0.5 kcal/mol
From CN/C(C)=C/SC
→ C/N=C(\C)CSC: barrier 57.6 ± 0.5 kcal/mol
→ C.C=C(C=S)NC: barrier 65.1 ± 2.1 kcal/mol
From CCOc1ccccc1
→ C=C.O=C1C=CC=CC1: barrier 61.1 ± 0.4 kcal/mol
→ C=C.Oc1ccccc1: barrier 68.5 ± 0.4 kcal/mol
→ CC=O.c1ccccc1: barrier 103.7 ± 0.5 kcal/mol
→ C1=CC2CCOC2=CC1: barrier 106.7 ± 0.4 kcal/mol
→ CCOC1=CC=C=CC1: barrier 111.7 ± 0.4 kcal/mol
→ CCOC1=C=CC=CC1: barrier 112.4 ± 0.4 kcal/mol
From CCC1=C=C(CS)CNN1
→ C=N.CCC(=N)C#CCS: barrier 30.7 ± 0.7 kcal/mol
From CN(N)C(N)O.N#CCC#N
→ CN(N)C(N)OC(=N)CC#N: barrier 29.1 ± 0.8 kcal/mol
→ CN(NC(=N)CC#N)C(N)O: barrier 51.4 ± 0.8 kcal/mol
→ C/N=C(/CC#N)N(N)C(N)O: barrier 73.9 ± 0.8 kcal/mol
From CC(C)O/C=C/Cl
→ C=CC.O=CCCl: barrier 47.0 ± 0.5 kcal/mol
From CS[C@H]1OC(C)(C)[C@@](C)(N)S1
→ C=C(C)[C@@](C)(N)S[C@H](O)SC: barrier 60.9 ± 0.8 kcal/mol
→ C.CSC1OC(C)(C)C(=N)S1: barrier 87.9 ± 2.2 kcal/mol
→ CSC(OC(C)C)SC(C)=N: barrier 108.1 ± 0.8 kcal/mol
From C=CC(O)C(C)(C)CC
→ C/C=C\O.C=C(C)CC: barrier 61.2 ± 0.4 kcal/mol
→ C=CC=O.CCC(C)C: barrier 88.8 ± 0.4 kcal/mol
→ C[C@H]1CCC(C)(C)[C@H]1O: barrier 94.5 ± 0.4 kcal/mol
→ C=CC(CC)C(C)(C)O: barrier 100.1 ± 0.4 kcal/mol